Calculated reaction path (electronic energies, gas phase; machine-learned potential, ±2 kJ/mol)

C=COC(=S)C(C)Cl → CC(Cl)C(=S)CC=O ([1,3] shift of a group)

15
reactant, positions in Å
C 0.42 2.13 -0.20
C 1.31 1.39 -0.85
O 1.76 0.15 -0.46
C 0.97 -0.60 0.36
S 1.54 -1.16 1.76
C -0.37 -0.96 -0.24
C -1.43 -1.36 0.75
Cl -0.05 -2.32 -1.38
H 0.17 3.10 -0.60
H -0.04 1.81 0.72
H 1.83 1.71 -1.75
H -0.71 -0.14 -0.87
H -1.62 -0.53 1.43
H -1.11 -2.22 1.33
H -2.35 -1.61 0.23

15
transition state, 190 kJ/mol above the reactant
C 0.63 1.54 0.35
C 1.50 1.27 -0.72
O 1.87 0.05 -0.70
C 0.77 -0.41 0.39
S 1.33 -1.15 1.73
C -0.40 -0.88 -0.45
C -1.66 -1.00 0.38
Cl -0.02 -2.46 -1.21
H -0.16 2.28 0.22
H 1.09 1.54 1.33
H 1.80 1.88 -1.57
H -0.55 -0.20 -1.29
H -1.90 -0.03 0.82
H -1.50 -1.72 1.18
H -2.49 -1.32 -0.25

15
product, -54 kJ/mol relative to the reactant
C 0.81 1.06 0.42
C 1.63 1.35 -0.82
O 2.01 0.51 -1.60
C 0.60 -0.41 0.65
S 1.35 -1.19 1.85
C -0.40 -1.03 -0.30
C -1.82 -0.81 0.22
Cl -0.14 -2.77 -0.54
H -0.14 1.59 0.29
H 1.32 1.51 1.27
H 1.87 2.42 -0.98
H -0.27 -0.58 -1.28
H -2.01 0.26 0.37
H -1.94 -1.32 1.17
H -2.54 -1.20 -0.49

Bond lengths, start to saddle to product (Å; atoms in order): O3-C4 1.36, 1.61, 2.81; C1-C4 2.85, 1.96, 1.51


C=NCC1(F)CN1[SiH3] → CN1CC2(F)CN2[SiH2]1

17
reactant, positions in Å
C -0.67 1.54 -1.88
N -0.30 1.76 -0.69
C 0.87 1.04 -0.23
C 0.61 0.39 1.10
F 0.52 1.33 2.09
C 1.15 -0.93 1.47
N -0.29 -0.69 1.24
Si -1.30 -1.49 0.10
H -0.16 0.85 -2.55
H -1.55 2.06 -2.26
H 1.20 0.27 -0.94
H 1.68 1.75 -0.10
H 1.70 -1.50 0.72
H 1.43 -1.09 2.50
H -2.55 -0.74 -0.05
H -0.65 -1.65 -1.23
H -1.56 -2.84 0.63

17
transition state, 179 kJ/mol above the reactant
C -0.61 0.42 -1.76
N -0.56 1.13 -0.62
C 0.76 1.27 -0.03
C 0.81 0.43 1.23
F 1.06 1.15 2.36
C 1.17 -1.00 1.26
N -0.23 -0.53 1.33
Si -1.38 -0.70 0.05
H 0.29 0.21 -2.34
H -1.51 0.53 -2.36
H 1.56 0.98 -0.72
H 0.92 2.31 0.25
H 1.51 -1.48 0.35
H 1.55 -1.41 2.18
H -2.71 -0.10 0.00
H -0.89 -1.00 -1.49
H -1.62 -2.17 0.20

17
product, -141 kJ/mol relative to the reactant
C -0.42 0.36 -2.19
N -0.26 0.08 -0.78
C 0.67 0.92 -0.06
C 0.71 0.39 1.36
F 1.07 1.35 2.26
C 1.00 -1.01 1.66
N -0.38 -0.47 1.73
Si -1.35 -0.69 0.30
H 0.54 0.28 -2.71
H -0.82 1.37 -2.38
H 1.66 0.89 -0.52
H 0.36 1.98 -0.02
H 1.26 -1.67 0.84
H 1.43 -1.24 2.63
H -2.66 -0.03 0.48
H -1.10 -0.36 -2.64
H -1.57 -2.11 -0.04

Changing bonds at start, saddle and product (Å; atoms numbered as listed): Si8-H16 1.48, 1.64, 2.97; C1-H16 3.25, 1.47, 1.09; N2-Si8 3.49, 2.12, 1.72


CC[SiH2]C1=COCC(=O)O1 → CC[SiH2]C1[C]OCC(=O)O1 ([1,2] hydrogen shift)

20
reactant, positions in Å
C -0.88 0.67 2.36
C -0.80 -0.82 2.05
Si -1.29 -1.24 0.30
C -0.12 -0.44 -0.90
C -0.46 0.48 -1.81
O 0.44 1.08 -2.64
C 1.73 1.14 -2.04
C 2.18 -0.16 -1.43
O 3.31 -0.54 -1.42
O 1.21 -0.88 -0.81
H -0.25 1.25 1.69
H -0.55 0.89 3.38
H -1.90 1.05 2.26
H 0.21 -1.20 2.22
H -1.45 -1.38 2.73
H -1.28 -2.70 0.09
H -2.62 -0.70 -0.03
H -1.48 0.78 -1.97
H 2.44 1.42 -2.82
H 1.73 1.90 -1.25

20
transition state, 279 kJ/mol above the reactant
C -0.90 0.78 2.28
C -0.82 -0.72 1.99
Si -1.39 -1.19 0.28
C -0.21 -0.39 -0.97
C -0.55 0.80 -1.64
O 0.44 1.40 -2.32
C 1.79 1.18 -1.87
C 2.11 -0.24 -1.47
O 3.20 -0.71 -1.54
O 1.08 -0.96 -0.93
H -0.29 1.35 1.58
H -0.55 1.00 3.29
H -1.92 1.14 2.19
H 0.20 -1.09 2.11
H -1.43 -1.28 2.70
H -1.32 -2.65 0.07
H -2.74 -0.69 -0.04
H -0.93 -0.40 -2.05
H 2.45 1.46 -2.69
H 1.99 1.83 -1.02

20
product, 198 kJ/mol relative to the reactant
C -0.88 1.28 1.71
C -0.59 -0.22 1.65
Si -1.39 -1.12 0.22
C -0.44 -0.76 -1.43
C -0.58 0.66 -1.70
O 0.49 1.39 -1.56
C 1.75 0.84 -1.08
C 1.95 -0.64 -1.23
O 3.05 -1.12 -1.18
O 0.87 -1.41 -1.37
H -0.53 1.80 0.82
H -0.39 1.74 2.58
H -1.95 1.47 1.79
H 0.49 -0.42 1.62
H -0.95 -0.71 2.56
H -1.26 -2.58 0.38
H -2.80 -0.75 0.04
H -1.01 -1.30 -2.19
H 2.53 1.35 -1.64
H 1.83 1.10 -0.03

Changing bonds at start, saddle and product (Å; atoms numbered as listed): C5-H18 1.08, 1.33, 2.07; C4-H18 2.12, 1.30, 1.09